Easiest computed reactions found for FC(F)CS, by partner (gas phase, electronic energies; relative to separate molecules; products apart, ions in contact; closed-shell steps only)

- ozone → O=[S+]CC(F)F.[O-]O (barrier 13 ± 1 kcal/mol, reaction energy -44 ± 2 kcal/mol)
- aniline → NC1(SCC(F)F)C=CC=CC1 (barrier 43 ± 1 kcal/mol, reaction energy 16 ± 1 kcal/mol)
- N,N-dimethylvinylamine → C=CSCC(F)F.CNC (barrier 47 ± 1 kcal/mol, reaction energy 5 ± 1 kcal/mol)
- hydroxylamine → F.NOC(F)CS (barrier 63 ± 1 kcal/mol, reaction energy -6 ± 1 kcal/mol)
- hydrogen bromide → FC(F)CBr.S (barrier 65 ± 1 kcal/mol, reaction energy 2 ± 1 kcal/mol)
- methylamine → CNC(F)CS.F (barrier 67 ± 1 kcal/mol, reaction energy -9 ± 1 kcal/mol)